Lowest calculated barriers found (electronic energies, gas phase; relative to separate molecules; products apart, ions in contact)

Reactions of NC1(O)C(=S)CSN1O

| product | barrier (eV) | reaction energy (eV) |
|---|---|---|
| NC1=[N+]([O-])SCC1=S.O | 1.41 ± 0.03 | -0.11 ± 0.03 |
| NC1(O)N=[S+]C=C1[S-].O | 1.80 ± 0.03 | -0.57 ± 0.03 |
| O.OC12NN1SCC2=S | 2.10 ± 0.03 | 0.30 ± 0.03 |
| N[C@@]12O[C@]1(S)CSN2O | 2.17 ± 0.03 | 0.72 ± 0.03 |
| N.O=C1C(=S)CSN1O | 2.22 ± 0.03 | 0.38 ± 0.03 |
| NC(O)(N=O)C(=S)CS | 2.28 ± 0.03 | 0.50 ± 0.03 |
| N=C1C(=S)CSN1O.O | 2.51 ± 0.03 | 0.57 ± 0.03 |

* * *

Reactions of C=CC(=S)C=N.CC(N)PO

| product | barrier (eV) | reaction energy (eV) |
|---|---|---|
| C=C/C([S-])=C\N.CC(N)P=[OH+] | 0.88 ± 0.03 | 0.39 ± 0.09 |
| C/C=C(/C=N)SNC(C)PO | 1.42 ± 0.03 | -0.56 ± 0.03 |
| C=C[C@@H](C=N)SN[C@H](C)PO | 1.65 ± 0.03 | -0.14 ± 0.03 |
| CC(N)P(O)C/C=C(\S)C=N | 2.06 ± 0.03 | -1.28 ± 0.03 |
| C/C=C(/C=N)SCC(N)PO | 2.11 ± 0.03 | -0.87 ± 0.03 |